Substituent effects on [R]CC(=O)C(=O)O (loss of carbon dioxide), computed (gas phase, no zero-point energy; products apart; closed-shell steps only; lowest routes found; machine-learned potential)

R = chloromethyl: O=C(O)C(=O)CCCl → O=C=O.O=CCCCl

| R | barrier (kcal/mol) | reaction energy (kcal/mol) |
|---|---|---|
| fluoro | 74.8 ± 0.5 | -8.6 ± 0.5 |
| cyanomethyl | 76.5 ± 0.6 | -8.2 ± 0.6 |
| trifluoromethoxy | 76.5 ± 0.8 | -9.8 ± 0.8 |
| cyano | 76.7 ± 0.6 | -7.6 ± 0.6 |
| oxiranyl | 77.1 ± 0.4 | -7.2 ± 0.4 |
| dimethylamino | 77.5 ± 0.6 | -5.4 ± 0.6 |
| chloro | 77.8 ± 0.5 | -7.2 ± 0.5 |
| propargyl | 78.2 ± 0.4 | -7.4 ± 0.4 |
| chloromethyl | 78.3 ± 0.6 | -6.4 ± 0.6 |
| acetyl | 78.3 ± 0.4 | -3.9 ± 0.4 |
| mercapto | 78.5 ± 0.5 | -6.3 ± 0.5 |
| methylthio | 78.5 ± 0.6 | -7.0 ± 0.6 |
| trifluoromethyl | 78.6 ± 0.7 | -7.0 ± 0.7 |
| 2-oxopropyl | 78.8 ± 0.4 | -6.1 ± 0.4 |
| amino | 78.8 ± 0.5 | -5.0 ± 0.5 |
| tert-butyl | 78.9 ± 0.4 | -4.2 ± 0.4 |
| carboxymethyl | 79.0 ± 0.4 | -5.8 ± 0.4 |
| ethyl | 79.1 ± 0.3 | -4.3 ± 0.3 |
| 2-hydroxyethyl | 79.3 ± 0.4 | -5.4 ± 0.4 |
| methyl | 79.3 ± 0.3 | -4.2 ± 0.3 |
| H | 79.4 ± 0.2 | -4.3 ± 0.2 |
| difluoromethyl | 79.4 ± 0.6 | -5.3 ± 0.6 |
| isopropenyl | 79.4 ± 0.4 | -4.4 ± 0.4 |
| silyl | 79.5 ± 0.5 | -4.1 ± 0.5 |
| 2-thienyl | 79.5 ± 0.8 | -4.5 ± 0.8 |
| cyclopropyl | 79.5 ± 0.4 | -3.8 ± 0.4 |
| phenyl | 79.5 ± 0.5 | -4.0 ± 0.5 |
| 4-fluorophenyl | 80.0 ± 0.9 | -4.0 ± 0.9 |